Partners for COCC=C=O: lowest computed barriers found (electronic energies, gas phase; relative to the pair in contact; products in contact; ±2 kJ/mol)

- ammonium → COCCC#[O+].N (barrier 39 kJ/mol, reaction energy 14 kJ/mol)
- cyanide → C#N.COCC#C[O-] (barrier 40 kJ/mol, reaction energy 30 kJ/mol)
- acetylium → C=C=O.COCCC#[O+] (barrier 49 kJ/mol, reaction energy -9 kJ/mol)
- nitronium → C[O+](CC=C=O)ON=O (barrier 109 kJ/mol, reaction energy 83 kJ/mol)
- bromide → COCC#CO.[Br-] (barrier 163 kJ/mol, reaction energy 66 kJ/mol)
- methoxymethyl cation → C=O.COCC=C=[O+]C (barrier 200 kJ/mol, reaction energy 37 kJ/mol)